Calculated reaction path (gas phase, no zero-point energy; ±0.7 kcal/mol)

C/N=C/[C@H](C)[C@](C)(N)OC → C/C=C\NC.COC(C)=N

Reactant (Å):
C -0.347 3.459 -0.036
N 0.091 2.188 0.507
C -0.632 1.176 0.254
C -0.260 -0.204 0.719
C 0.518 -0.176 2.028
C 0.517 -0.922 -0.427
C 0.700 -2.404 -0.137
N 1.814 -0.345 -0.687
O -0.180 -0.716 -1.656
C -1.446 -1.322 -1.777
H -0.450 4.176 0.778
H -1.293 3.390 -0.580
H 0.421 3.841 -0.707
H -1.540 1.271 -0.352
H -1.188 -0.759 0.879
H -0.089 0.271 2.814
H 0.793 -1.181 2.344
H 1.415 0.430 1.931
H -0.235 -2.875 0.162
H 1.082 -2.890 -1.032
H 1.418 -2.549 0.667
H 1.732 0.662 -0.758
H 2.438 -0.539 0.084
H -1.384 -2.411 -1.750
H -2.149 -0.991 -1.008
H -1.833 -1.021 -2.747

Transition state (Å), 40.4 kcal/mol above it:
C -0.001 3.176 -0.392
N 0.179 1.979 0.412
C -0.847 1.141 0.486
C -0.738 -0.103 1.093
C 0.204 -0.344 2.242
C 0.652 -0.769 -0.658
C 0.871 -2.184 -0.205
N 1.605 0.145 -0.546
O -0.141 -0.560 -1.741
C -1.259 -1.415 -1.896
H 0.116 4.066 0.227
H -0.984 3.213 -0.870
H 0.760 3.216 -1.173
H -1.750 1.364 -0.089
H -1.640 -0.704 1.093
H -0.129 0.195 3.131
H 0.250 -1.402 2.500
H 1.214 0.005 2.030
H -0.058 -2.695 0.031
H 1.377 -2.734 -1.003
H 1.504 -2.193 0.676
H 1.093 1.181 -0.116
H 2.294 -0.153 0.133
H -0.951 -2.441 -2.099
H -1.890 -1.392 -1.006
H -1.813 -1.034 -2.747

Product (Å), at 9.7 kcal/mol:
C -0.634 2.697 -0.873
N -0.415 1.960 0.358
C -1.368 1.012 0.691
C -1.255 0.032 1.604
C -0.067 -0.201 2.485
C 1.351 -0.729 -0.677
C 1.296 -2.185 -0.319
N 2.087 0.154 -0.135
O 0.569 -0.301 -1.691
C -0.516 -1.118 -2.111
H 0.117 3.478 -0.957
H -1.612 3.175 -0.839
H -0.575 2.066 -1.766
H -2.313 1.132 0.172
H -2.129 -0.585 1.766
H -0.357 -0.166 3.538
H 0.389 -1.180 2.317
H 0.702 0.554 2.332
H 0.299 -2.462 0.023
H 1.541 -2.806 -1.181
H 2.008 -2.393 0.475
H 0.535 1.617 0.422
H 2.662 -0.275 0.582
H -0.177 -2.083 -2.482
H -1.231 -1.255 -1.301
H -0.992 -0.574 -2.921

Bond lengths, start to saddle to product (Å; atoms in order): C4–C6 1.56, 2.33, 3.55; N8–H22 1.01, 1.23, 2.20; N2–H22 2.57, 1.32, 1.01